Isomers by computed energy, kcal/mol (gas phase, electronic energies; best shapes found; from a machine-learned potential, ±0.6 kcal/mol)

C=C=COCC(C)=N  0
C#CCOCC(C)=N  3
C=C=COCC(=C)N  4
C#C[C@@H]1OC[C@@]1(C)N  6
CC1(N)C=C=COC1  12